Isomers by computed energy, kcal/mol (electronic energies, gas phase; best shapes found; machine-learned potential)

C=CCC(F)C(=O)NN  0.0
C[C@]12C[C@H](F)[C@H](NN1)O2  4.2 ± 0.6
CC(=O)CC(F)/C=N\N  4.5 ± 0.6
CC(=O)CC(F)/C=N/N  4.8 ± 0.6
C=C1C[C@H](F)[C@H](NN)O1  13.0 ± 0.6

---

CSC(C)(C)CCSC=N  0.0
CSC1(C)CCNSCC1  1.0 ± 0.7
CSC(C)(CC=N)CCS  3.2 ± 0.7

---

CCOCC1SON=C1C  0.0
CCOCC(=S)/C(C)=N\O  0.8 ± 0.7
CCOC/C(S)=C(\C)N=O  11.7 ± 0.7

---

CC(C)CC(N)CBr  0.0
CC(C)C(N)CCBr  1.0 ± 0.6
CC(C)CC([NH3+])[CH-]Br  62.2 ± 0.6

---

C=CC=C=C=CBr  0.0
BrC=C=C1C=CC1  3.6 ± 0.5
BrC#CC1=CCC1  6.8 ± 0.5
Br/C=C1/[C@@H]2C=C[C@H]12  20.5 ± 0.5
Br/C=C\C1=CC=C1  20.8 ± 0.5
Br/C=C/C1=CC=C1  24.0 ± 0.5

---

CC(S)/N=C(\Br)C=O  0.0
O/C=C(/Br)NCC=S  16.1 ± 0.6
OC/C(Br)=N\CC=S  16.7 ± 0.6
O/C=C(/Br)N1CC1S  26.5 ± 0.6

---

OCC1CN=CO1  0.0
OC1CN=COC1  1.5 ± 0.5
OC1NC=CCO1  2.6 ± 0.5
C1N[C@H]2OC[C@@H]1O2  6.5 ± 0.5

---

C=C1COC(O)/C1=N\S  0.0
C=C(CO)C1=NSC1O  14.1 ± 2.1
C/C(CO)=C(\C=O)N=S  18.9 ± 2.1
C=C(CO)/C(=C\O)N=S  21.2 ± 2.1

---

CC(=O)NCOB(O)O  0.0
CC(=O)OB(O)OCN  6.3 ± 0.6
CC1(O)NCOB(O)O1  12.1 ± 0.6
CC(=N)OCOB(O)O  20.4 ± 0.6
C=C(O)NCOB(O)O  28.0 ± 0.6

---

C=C1CCC(C=S)C1  0.0
C1=C2CCC(CS1)C2  5.4 ± 0.6
C=CCCC(=C)C=S  12.9 ± 0.6